Calculated relative energies of isomers, kJ/mol (gas phase, no zero-point energy; best shapes found; machine-learned potential, ±3 kJ/mol)

isomer,energy
NC(=O)C(O)COP(=O)(O)O,0
NC(=O)C1COP(O)(O)(O)O1,48
N/C(O)=C(\O)COP(=O)(O)O,119
NC12OC1COP(O)(O)(O)O2,201

---

isomer,energy
FC1(F)OCC2=C1CC=N2,0
FC1(F)OCC2=NCC=C21,3
FC1(F)OCC2=NC=CC21,11
FC1=C2CC=NC2(F)CO1,52